Isomers, calculated energies in kJ/mol (gas phase, no zero-point energy; best shapes found)

C[SiH2]N/C(C)=C(/C)N  0
C[SiH2]NC(C)C(C)=N  1 ± 2
C[SiH2]/N=C(\C)C(C)N  16 ± 2
[CH2-]/C([NH3+])=C(\C)N[SiH2]C  253 ± 2

C#CN(C)C#CCC  0
CCC1=C=[N+](C)[C-]=C1  86 ± 9
CCC#CN1C=C1C  92 ± 2
C=[C-][N+](C)=C=C=CC  120 ± 9

C=CC1=NOC1  0
C=CC(=C)N=O  21 ± 9
C1=C2CON2C1  206 ± 2

[CH2-][Se+]1CCC(CO)O1  0
C[Se](=O)CCC1CO1  29 ± 2
C[Se+](O)[CH-]CC1CO1  102 ± 2

CC1(O)C(C(S)Cl)=NC[NH+]1[S-]  0
C=N[C@@]1([C@H](S)Cl)N(S)[C@@]1(C)O  83 ± 9
C/N=C1/C(Cl)S[SH]=NC1(C)O  87 ± 9
C/N=C(/[C@H](S)Cl)[C@](C)(O)N=S  92 ± 9
CN/C(=C(\S)Cl)C(C)(O)N=S  98 ± 9